Calculated reactions (gas phase, electronic energies; reactants and products apart; from a machine-learned potential, ±0.6 kcal/mol)

CO[OH:3].C[Si:1](C)(C)[Cl:2]>>CO[O:3][Si:1](C)(C)C.[ClH:2]
broken Si1-Cl2, O3-H4; formed Si1-O3, Cl2-H4
activation energy 24.9 kcal/mol, reaction energy 2.8 kcal/mol

CO[OH:3].C[Si:2](C)(Cl)[CH3:1]>>CO[O:3][Si:2](C)(C)Cl.[CH4:1]
broken C1-Si2, O3-H4; formed C1-H4, Si2-O3
activation energy 48.3 kcal/mol, reaction energy -25.8 kcal/mol

C[Si:1](C)(C)[Cl:2].OO[CH3:3]>>C[Si:1](C)(C)[CH2:3]OO.[ClH:2]
broken Si1-Cl2, C3-H4; formed Si1-C3, Cl2-H4
activation energy 69.0 kcal/mol, reaction energy 29.3 kcal/mol